Computed reactions and their energies (electronic energies, gas phase; reactants and products apart; ±2 kJ/mol)

Start: BC.CC(C)/C=C/O
→ CBC(CO)C(C)C: ΔE -118 kJ/mol
→ CBC(O)CC(C)C: ΔE -122 kJ/mol
→ BC(C=O)C(C)C.C: ΔE -46 kJ/mol
→ B[C@H](O)[C@H](C)C(C)C: ΔE -75 kJ/mol


Start: BC.O/C=C\CF
→ CBC(CO)CF: ΔE -125 kJ/mol
→ CBC(O)CCF: ΔE -132 kJ/mol
→ B[C@H](CF)[C@@H](C)O: ΔE -83 kJ/mol
→ B[C@H](O)[C@@H](C)CF: ΔE -71 kJ/mol


Start: BC.O=[N+]([O-])/C=C\O
→ CBC(CO)[N+](=O)[O-]: ΔE -118 kJ/mol
→ C[BH-]1O[N+](=O)CC1O: ΔE -154 kJ/mol


Start: BC.C#C/C=C\O
→ CB/C=C/C=C\O: ΔE -212 kJ/mol
→ BC(/C=C\O)=C\C: ΔE -150 kJ/mol
→ CBC=C=CCO: ΔE -138 kJ/mol


Start: BC.N#C/C=C\O
→ CBC(C#N)CO: ΔE -111 kJ/mol
→ CB/N=C/C=C\O: ΔE -173 kJ/mol
→ B[C@H](O)[C@@H](C)C#N: ΔE -54 kJ/mol
→ CBC(O)C=C=N: ΔE +1 kJ/mol


Start: BC.COc1ccc(/C=C/O)cc1
→ CBC(CO)c1ccc(OC)cc1: ΔE -120 kJ/mol
→ CBC1C=C(OC)CC=C1/C=C/O: ΔE -2 kJ/mol
→ CBC(O)/C=C1\C=CC(OC)=CC1: ΔE +6 kJ/mol